Computed activation energies (electronic energies, gas phase; relative to separate molecules; closed-shell steps only; ±0.7 kcal/mol)

{
 "reactant": "NC1=CC(C(=S)Cl)=NOC1",
 "reactions_kcal_mol": [
  {
   "product": "C=C(N)/C=C(\\N=O)C(=S)Cl",
   "barrier": 36,
   "type": "ring opening"
  },
  {
   "product": "NC1=CONC(C(=S)Cl)=C1",
   "barrier": 50,
   "type": "[1,5] hydrogen shift"
  },
  {
   "product": "N=C1CON=C(C(=S)Cl)C1",
   "barrier": 71,
   "type": "[1,3] hydrogen shift"
  },
  {
   "product": "N[C@H]1C=C(C(=S)Cl)N2O[C@H]12",
   "barrier": 73
  },
  {
   "product": "N=C(/C=C(/N)C=O)C(=S)Cl",
   "barrier": 83
  }
 ]
}

{
 "reactant": "NC(=O)/C=C\\Cl.OB1CCO1",
 "reactions_kcal_mol": [
  {
   "product": "N/C(O)=C/[C@H](Cl)[C@H]1CB(O)O1",
   "barrier": 63,
   "type": "addition"
  }
 ]
}

{
 "reactant": "C=C(C=N)C(C)(N)O",
 "reactions_kcal_mol": [
  {
   "product": "C=C(C=N)C(C)=O.N",
   "barrier": 40,
   "type": "loss of ammonia"
  },
  {
   "product": "C=C=CN.CC(N)=O",
   "barrier": 46
  },
  {
   "product": "C=C(C=N)C(C)=N.O",
   "barrier": 57,
   "type": "loss of water"
  },
  {
   "product": "C=C=CN.CC(=N)O",
   "barrier": 57
  },
  {
   "product": "C=CC=N.CC(N)=O",
   "barrier": 70
  },
  {
   "product": "C=C1[C@H](N)N[C@@]1(C)O",
   "barrier": 73
  },
  {
   "product": "C=CC=N.CC(=N)O",
   "barrier": 84
  }
 ]
}

{
 "reactant": "NCC/C=N/C1=CCCC1=O",
 "reactions_kcal_mol": [
  {
   "product": "C=C/C=N/C1=CCCC1=O.N",
   "barrier": 59,
   "type": "loss of ammonia"
  },
  {
   "product": "N[C@H]1C[C@@H]1/N=C1\\CCCC1=O",
   "barrier": 70
  },
  {
   "product": "C/C=C\\C(=C=O)/N=C/CCN",
   "barrier": 97
  },
  {
   "product": "C/C=N/C1=CCCC1=O.C=N",
   "barrier": 101
  }
 ]
}

{
 "reactant": "C=C/C(F)=C1\\C(=C)C1N",
 "reactions_kcal_mol": [
  {
   "product": "C=C1CC=C(F)/C1=C\\N",
   "barrier": 29,
   "type": "[1,5] shift of a group"
  },
  {
   "product": "NC1C2=C1C(F)=CCC2",
   "barrier": 31,
   "type": "ring closure (ring of 6)"
  },
  {
   "product": "C=CC(F)=C=C(C)C=N",
   "barrier": 37
  }
 ]
}

{
 "reactant": "ClC1OC2=C1CCC2",
 "reactions_kcal_mol": [
  {
   "product": "O=C1CCC/C1=C\\Cl",
   "barrier": 17,
   "type": "ring opening"
  },
  {
   "product": "O=C1CCC/C1=C/Cl",
   "barrier": 28,
   "type": "ring opening"
  },
  {
   "product": "ClC12CCCC1=CO2",
   "barrier": 54,
   "type": "[1,3] shift of a group"
  }
 ]
}

{
 "reactant": "C/N=C1\\ONS1.CC/N=C(\\N)F",
 "reactions_kcal_mol": [
  {
   "product": "CCNC(N)(F)N1O/C(=N\\C)S1",
   "barrier": 31,
   "type": "addition"
  },
  {
   "product": "C=N[C@]1([C@@](N)(F)NCC)ONS1",
   "barrier": 46,
   "type": "addition"
  },
  {
   "product": "C/C=N/[C@](N)(F)[C@@]1(NC)ONS1",
   "barrier": 48,
   "type": "addition"
  }
 ]
}

{
 "reactant": "CC#CN(CC=O)OC",
 "reactions_kcal_mol": [
  {
   "product": "C=O.CC=C=NCC=O",
   "barrier": 25,
   "type": "loss of formaldehyde"
  },
  {
   "product": "C=COC(C)=C=NOC",
   "barrier": 42,
   "type": "[3,3] sigmatropic shift"
  },
  {
   "product": "C=NC#CC.COC=O",
   "barrier": 45
  }
 ]
}

{
 "reactant": "O=C(Cl)[C@]1(O)C[C@@H](O)C[C@H]1P",
 "reactions_kcal_mol": [
  {
   "product": "Cl.O=C1C[C@@H](O)C[C@H]1P.[C-]#[O+]",
   "barrier": 36
  },
  {
   "product": "O=C(Cl)C(=O)CC(O)CCP",
   "barrier": 86
  },
  {
   "product": "C[C@@](O)(C(=O)Cl)[C@H](P)CC=O",
   "barrier": 86
  }
 ]
}